Calculated reactions, lowest barriers found (gas phase, electronic energies; reactants and products apart; closed-shell steps only; machine-learned potential)

**N/N=C1\CCO1.N[C@H]1C[C@]1(F)Cl**
- N[N-][C@]1([NH2+][C@H]2C[C@]2(F)Cl)CCO1: activation energy 37 ± 1 kcal/mol, ΔE = +32 ± 1 kcal/mol

**SCNC1N=C=CN1**
- N=C[C]/N=C\NCS: activation energy 9 ± 1 kcal/mol, ΔE = -16 ± 1 kcal/mol
- N#C[CH-]/[NH+]=C/NCS: activation energy 17 ± 2 kcal/mol, ΔE = -33 ± 1 kcal/mol
- N#C[CH-]/[NH+]=C\NCS: activation energy 21 ± 2 kcal/mol, ΔE = -37 ± 1 kcal/mol
- N=CS.c1c[nH]cn1: activation energy 36 ± 1 kcal/mol, ΔE = -65 ± 1 kcal/mol

**CC(O)(F)P.CCC1=CC1F**
- CC[C@]1(P[C@@](C)(O)F)C[C@H]1F: activation energy 45 ± 1 kcal/mol, ΔE = -39 ± 1 kcal/mol
- CC[C@]1(O[C@](C)(F)P)C[C@@H]1F: activation energy 47 ± 1 kcal/mol, ΔE = -28 ± 1 kcal/mol
- CC[C@H]1[C@@H](F)[C@@H]1O[C@](C)(F)P: activation energy 53 ± 1 kcal/mol, ΔE = -26 ± 1 kcal/mol
- CCC1=C[PH2](C(C)(O)F)C1F: activation energy 66 ± 1 kcal/mol, ΔE = -10 ± 1 kcal/mol

**C=COC.CCCCCl**
- CCCCCC(Cl)OC: activation energy 66 ± 1 kcal/mol, ΔE = -25 ± 1 kcal/mol
- CC[C@H](CCl)[C@@H](C)OC: activation energy 89 ± 1 kcal/mol, ΔE = -20 ± 1 kcal/mol
- CCCC(Cl)CCOC: activation energy 93 ± 1 kcal/mol, ΔE = -23 ± 1 kcal/mol
- C=CC(Cl)CCC.CO: activation energy 93 ± 1 kcal/mol, ΔE = -4 ± 1 kcal/mol

**C=C1CNN1O.FC#CC(F)Cl**
- ON1NCC1CC(F)=C=C(F)Cl: activation energy 23 ± 1 kcal/mol, ΔE = -42 ± 1 kcal/mol

**F/C(S)=C1\CN1.O=C(F)ON1NN1S**
- O[C@](F)(ON1NN1S)[C@]1(C(F)=S)CN1: activation energy 25 ± 1 kcal/mol, ΔE = -31 ± 1 kcal/mol
- F[C@H](ON1NN1S)O[C@@](F)(S)C1=CN1: activation energy 76 ± 1 kcal/mol, ΔE = +31 ± 1 kcal/mol